Isomers by computed energy, kJ/mol (gas phase, electronic energies; best shapes found; from a machine-learned potential)

| isomer | energy |
|---|---|
| Cc1c(C#N)ncn1C | 0 |
| CC1=NC(C)N=C1C#N | 49 ± 3 |
| CC1(C)N=CN=C1C#N | 65 ± 3 |
| [C-]#[N+]/C(C#N)=C(/C)NC | 165 ± 3 |
| C=c1c(=C=N)ncn1C | 186 ± 3 |
| C#[N+][C-](C#N)/C(C)=N\C | 300 ± 3 |

| isomer | energy |
|---|---|
| C=C1[NH+]=C[BH-]2SSC21 | 0 |
| CC1=NC2[BH-]3C1S[S+]32 | 4 ± 3 |
| CC1=NC=[B-]2[SH+]SC21 | 158 ± 3 |

| isomer | energy |
|---|---|
| C/C=C(\C=O)CCl | 0 |
| CC(Cl)C=C=CO | 97 ± 2 |
| C[C@@H]1/C(=C/O)[C@H]1Cl | 114 ± 2 |

| isomer | energy |
|---|---|
| COC1=PCCC1C | 0 |
| C=CP/C(=C/C)OC | 122 ± 2 |
| CO[C@@]12P[C@@H]1C[C@@H]2C | 138 ± 2 |
| COC1(C(C)C)C=P1 | 150 ± 2 |

| isomer | energy |
|---|---|
| CC1=COC(Cl)O1 | 0 |
| Cl[C@@]12C[C@@H]1OCO2 | 98 ± 2 |
| OCOC1(Cl)C=C1 | 185 ± 2 |
| OCOC1C=C1Cl | 201 ± 2 |
| [CH2-]/[O+]=C/CC(=O)Cl | 214 ± 2 |
| CC1O[CH-][O+]=C1Cl | 224 ± 9 |

| isomer | energy |
|---|---|
| CCc1sc(Br)c(SC)c1Br | 0 |
| CCC(=S)C(=C=C(Br)Br)SC | 197 ± 3 |
| CCC(=S)C(Br)(C#CBr)SC | 245 ± 3 |

| isomer | energy |
|---|---|
| C=C1CCCC(C=S)=C1C | 0 |
| C=C1CCC/C(=C/S)C1=C | 35 ± 3 |
| C=C1CCCC(C=S)C1=C | 45 ± 3 |
| C=C1[C@]2(C)CCC[C@]12C=S | 100 ± 3 |

| isomer | energy |
|---|---|
| C=C(SC)C(C)=O | 0 |
| C=C(O)C(=C)SC | 38 ± 2 |
| C=C1SC1(O)CC | 56 ± 2 |
| CSC1=C(O)CC1 | 61 ± 2 |
| C=[S+][C-](C)C(=C)O | 165 ± 2 |
| C=C([O-])/C(C)=[S+]\C | 175 ± 2 |

| isomer | energy |
|---|---|
| O=CNPBr | 0 |
| O=C(Br)NP | 60 ± 2 |
| N=C(Br)OP | 132 ± 2 |
| O/C(Br)=N/P | 133 ± 2 |

| isomer | energy |
|---|---|
| CC1=C(C)N[SiH2]NC1 | 0 |
| CC(=N)/C(C)=C\N[SiH3] | 97 ± 2 |
| C/C(N)=C(C)/C=N/[SiH3] | 107 ± 2 |